Calculated start, saddle point and product (gas phase, no zero-point energy; from a machine-learned potential, ±0.5 kcal/mol)

C=C1CNC(F)C1 → C=C1CC=NC1.F (loss of hydrogen fluoride)

Reactant (Å):
C -1.88 0.04 -1.10
C -0.78 0.01 -0.36
C -0.07 1.21 0.23
N 0.92 0.60 1.12
C 1.31 -0.64 0.55
F 2.19 -0.45 -0.54
C 0.02 -1.22 0.02
H -2.39 0.97 -1.31
H -2.31 -0.86 -1.50
H 0.39 1.80 -0.57
H -0.75 1.86 0.79
H 1.69 1.20 1.36
H 1.85 -1.25 1.26
H 0.20 -1.89 -0.81
H -0.49 -1.77 0.82

Transition state (Å), 40.0 kcal/mol above it:
C -2.16 0.26 -0.82
C -0.93 0.13 -0.34
C -0.40 0.79 0.91
N 0.78 -0.02 1.20
C 1.16 -0.76 0.21
F 2.97 0.51 0.47
C 0.18 -0.72 -0.91
H -2.47 -0.25 -1.72
H -2.89 0.88 -0.33
H -0.07 1.81 0.73
H -1.10 0.77 1.74
H 1.61 0.33 1.71
H 2.07 -1.33 0.27
H 0.69 -0.25 -1.75
H -0.14 -1.71 -1.23

Product (Å), at -0.5 kcal/mol:
C -2.19 0.30 -0.98
C -0.96 0.10 -0.53
C -0.33 0.77 0.68
N 0.98 0.14 0.85
C 1.18 -0.70 -0.08
F 2.72 0.63 2.77
C 0.08 -0.84 -1.09
H -2.56 -0.23 -1.85
H -2.86 1.00 -0.50
H -0.18 1.84 0.54
H -0.91 0.64 1.59
H 2.08 0.46 2.08
H 2.11 -1.26 -0.12
H 0.42 -0.56 -2.08
H -0.28 -1.87 -1.15

Changing bonds at start, saddle and product (Å; atoms numbered as listed): N4–H12 1.01, 1.03, 1.68; C5–F6 1.42, 2.24, 3.50; F6–H12 2.57, 1.86, 0.95